Computed reactions and their energies (gas phase, no zero-point energy; relative to separate molecules; products apart, ions in contact; closed-shell steps only; from a machine-learned potential)

reaction, reaction energy (kcal/mol)
F[C@@H]1C[C@@]12NCS[SiH2]2 -> C=[NH+][C@]1([SiH2][S-])C[C@H]1F | +27 ± 1
F[C@@H]1C[C@@]12NCS[SiH2]2 -> FCCC1=NCS[SiH2]1 | -16 ± 1
F[C@@H]1C[C@@]12NCS[SiH2]2 -> CC(F)C1=[SiH]SCN1 | +8 ± 1
CCC[C@@]1(O)C[C@H]1S -> C=C(O)CCC.C=S | +16 ± 1
CCC[C@@]1(O)C[C@H]1S -> CCCC(C)(O)C=S | -12 ± 1
CCC[C@@]1(O)C[C@H]1S -> CCCC(=O)C(C)S | -23 ± 1
CCC[C@@]1(O)C[C@H]1S -> CCCC1=C(S)C1.O | +33 ± 1
CC(=N)SN=O.CCNC(=N)F -> CC(=N)S.CCN(N=O)C(=N)F | +4 ± 1
CC(=N)SN=O.CCNC(=N)F -> C=C(NC(N)(F)NCC)SN=O | -4 ± 1
COc1ccc(C/C(O)=[O+]\C)cc1 -> COc1ccc(CC(=O)[OH+]C)cc1 | +20 ± 1
C=C(CN)C(C)CCCN -> C/C=C(/C)CN.C=CCN | +23 ± 1
C=C(CN)C(C)CCCN -> C=C(CN)C(C)CC.C=N | +22 ± 1
C=C1C[C@@H](C)NO[C@H](C)C1 -> C=C(C)CC(C)O/N=C/C | +4 ± 1
C=C1C[C@@H](C)NO[C@H](C)C1 -> C=C(CC(C)=O)CC(C)N | -35 ± 1
C=C1C[C@@H](C)NO[C@H](C)C1 -> C=C(C)CC(C)O/N=C\C | +4 ± 1
C=C1C[C@@H](C)NO[C@H](C)C1 -> C=CONC(C)CC(=C)C | +20 ± 1
C=C1C[C@@H](C)NO[C@H](C)C1 -> C=CNOC(C)CC(=C)C | +18 ± 1
C=C1C[C@@H](C)NO[C@H](C)C1 -> C=CCC(=C)CC(C)NO | +14 ± 1
C=C1C[C@@H](C)NO[C@H](C)C1 -> C=C(/C=C/C)CC(C)NO | +10 ± 1
C=N[C@@]1(CCC)C[C@H]1C -> C=CC/C(CCC)=N\C | -7 ± 1
C=N[C@@]1(CCC)C[C@H]1C -> C=CC/C(CCC)=N/C | -7 ± 1
CCC(=C=CF)C(=O)S -> CCC1(/C=C/F)SC1=O | -7 ± 1
CCC(=C=CF)C(=O)S -> CCC(=C=CF)C(O)=S | +3 ± 1
CCC(=C=CF)C(=O)S -> CC/C(C#CF)=C(/O)S | +28 ± 1
CCC(=C=CF)C(=O)S -> CCC=C=CF.O=C=S | -4 ± 1
CCC(=C=CF)C(=O)S -> CCC(=C=O)C#CF.S | +46 ± 1
O=CNC(Cl)O/C=C\O -> Cl.O=C/N=C/O/C=C\O | +16 ± 1
O=CNC(Cl)O/C=C\O -> NC(Cl)O/C=C\OC=O | +3 ± 1
O=CNC(Cl)O/C=C\O -> N=CCl.O=CC(O)C=O | +18 ± 1
O=CNC(Cl)O/C=C\O -> O=C/N=C/Cl.O=CCO | +20 ± 1
O=CNC(Cl)O/C=C\O -> O/C=C\OC(Cl)/N=C/O | +12 ± 1
O=CNC(Cl)O/C=C\O -> O=C/[NH+]=C/Cl.[O-]/C=C\O | +48 ± 2
O=CNC(Cl)O/C=C\O -> N=COC(Cl)O/C=C\O | +19 ± 1
O=C=N[C@@]1(F)[C@@H]2CCNN21 -> O=C=NC1=NNCCC1F | -27 ± 1
CC/C=C/CNC -> C=CCCC.C=N | +17 ± 1
CC/C=C/CNC -> CC[C@@H]1C[C@H]1NC | +5 ± 1
CC/C=C/CNC -> CCCC1CN1C | +8 ± 1
CC/C=C/CNC -> CCC1CCNC1 | -16 ± 1
N[C@@](F)(Cl)[C@H]1CN1 -> Cl.N=C(F)C1CN1 | +12 ± 1
N[C@@](F)(Cl)[C@H]1CN1 -> [CH2-]/[NH+]=C/C(N)(F)Cl | +20 ± 1
N[C@@](F)(Cl)[C@H]1CN1 -> F.N=C(Cl)C1CN1 | +11 ± 1
N[C@@](F)(Cl)[C@H]1CN1 -> N[C@]1(F)CN[C@H]1Cl | -1 ± 1
N[C@@](F)(Cl)[C@H]1CN1 -> F.N/C(Cl)=C1/CN1 | +32 ± 1
N[C@@](F)(Cl)[C@H]1CN1 -> C/N=C/C(N)(F)Cl | -9 ± 1
N[C@@](F)(Cl)[C@H]1CN1 -> C=NCC(N)(F)Cl | -8 ± 1